Isomers by computed energy, kcal/mol (electronic energies, gas phase; best shapes found; ±0.6 kcal/mol)

OC/C=C/C1(F)CC1 < CC/C(F)=C1\CCO1 < FC1(C2CCO2)CC1 < FC1(C2[CH-]C[OH+]2)CC1
0.0, 0.5, 8.1, 99.5